Easiest reactions found, calculated (gas phase, no zero-point energy; reactants and products apart; closed-shell steps only)

reaction, reaction energy, barrier (kJ/mol)
CC(Cl)OC12[CH-][S+]1N2 >> CC(Cl)OC(=N)C=S  -100 ± 2  98 ± 9
CC(Cl)OC12[CH-][S+]1N2 >> C=CCl.O=C1CSN1  -14 ± 2  178 ± 2
CC(Cl)OC12[CH-][S+]1N2 >> C=COC12[CH-][S+]1N2.Cl  93 ± 2  206 ± 2
CC1(Cl)CSC1.N=C1C=C1N=O >> CC1(Cl)CON(C2=CC2=N)SC1  -160 ± 4  221 ± 9
CC1(Cl)CSC1.N=C1C=C1N=O >> N=C=C(CCC1(Cl)CSC1)N=O  -250 ± 4  236 ± 4
CC1(Cl)CSC1.N=C1C=C1N=O >> C[C@]1(Cl)CS[C@@H]1[C@@H]1C(N)=C1N=O  -155 ± 4  277 ± 4
C=C(NC)C1=N[SiH2]NC1 >> C=C([N-]C)C1=[NH+][SiH2]NC1  134 ± 3  136 ± 3
C=C(NC)C1=N[SiH2]NC1 >> CN/C(C)=C1/C=[NH+][SiH2][N-]1  50 ± 3  247 ± 3
C=C(NC)C1=N[SiH2]NC1 >> C/N=C(/C)C1=N[SiH2]NC1  19 ± 3  284 ± 3
C=C(NC)C1=N[SiH2]NC1 >> C=N[SiH2]/N=C/C(=C)NC  86 ± 3  463 ± 3
CSCN1CC/C(=C/O)C1 >> C=C(CO)C/C=N\CSC  46 ± 3  323 ± 9
CSCN1CC/C(=C/O)C1 >> C.O/C=C1/CC=[N+](C[S-])C1  136 ± 3  328 ± 3